Calculated reactions, lowest barriers found (electronic energies, gas phase; products apart; closed-shell steps only; from a machine-learned potential)

reaction, reaction energy, barrier (kcal/mol)
CC[C@@H](C)[C@H]1C[C@@H]1N -> CCC(C)CCC=N | -11.6 ± 0.6 | 77.5 ± 0.6
CSC#CC1(Br)C=C(C)C1 -> C=C(C)/C=C(/Br)C#CSC | -9.1 ± 0.7 | 33.3 ± 0.7
CSC#CC1(Br)C=C(C)C1 -> C=C1C[C@@]2(Br)/C(=C\SC)[C@@H]12 | 5.4 ± 0.7 | 57.5 ± 0.7
CCN1C/C1=C\SC -> C=C1C(SC)N1CC | -0.7 ± 0.6 | 37.9 ± 2.1
CCN1C/C1=C\SC -> C=C.CSCC1=NC1 | 18.2 ± 0.6 | 54.5 ± 0.6
CCN1C/C1=C\SC -> CC/N=C/C=C\SC | -28.4 ± 0.6 | 65.6 ± 0.6
OCCC1=CCCS1 -> C=C1CCCS1.C=O | 21.2 ± 0.6 | 41.0 ± 0.6
OCCC1=CCCS1 -> OCCC(=S)C1CC1 | 19.2 ± 0.6 | 66.4 ± 2.1
OCCC1=CCCS1 -> C/C=C\C(=S)CCO | 16.0 ± 0.6 | 72.6 ± 0.6
OCCC1=CCCS1 -> C=CCC(=S)CCO | 18.2 ± 0.6 | 76.4 ± 0.7
OCCC1=CCCS1 -> C1C[C@@H]2SCC[C@H]2O1 | 3.2 ± 0.6 | 84.2 ± 0.6
OCCC1=CCCS1 -> C=O.CC1=CCCS1 | 19.4 ± 0.6 | 93.3 ± 0.6